Calculated reaction energies (electronic energies, gas phase; reactants and products apart; closed-shell steps only)

C[C@]1([SiH2]O)NC[C@@H]1NS
1. CC1([SiH2]O)C=CN1.NS; reaction energy 21.0 ± 0.6 kcal/mol
2. CC(NC/C=N/S)[SiH2]O; reaction energy -5.7 ± 0.6 kcal/mol
3. CNC(C)(/C=N/S)[SiH2]O; reaction energy -8.8 ± 0.6 kcal/mol


CC(C)=C=C=O.S=NC1C=C1S
1. CC(C)=CC(=O)[C@H]1C(=S)[C@@H]1N=S; reaction energy -52.5 ± 2.2 kcal/mol
2. CC(C)=C1C(=O)[C@H]2[C@H](N=S)[C@@]12S; reaction energy -58.1 ± 2.2 kcal/mol


C[SiH](C)NOC1CCC1
1. C[Si](C)(N)OC1CCC1; reaction energy -82.9 ± 0.6 kcal/mol
2. C.C/[SiH]=N\OC1CCC1; reaction energy 48.5 ± 0.6 kcal/mol


C[C@@H]1[C@@H](O)C[C@H]1O
1. C[C@@H](C=O)[C@H](C)O; reaction energy -14.6 ± 0.3 kcal/mol
2. CCC(O)CC=O; reaction energy -14.2 ± 0.3 kcal/mol